Computed reactions, easiest found (gas phase, no zero-point energy; products in contact; machine-learned potential, ±2 kJ/mol)

reactant: OCC1C=C[NH+]=C1Cl
product: OCC1(Cl)C=CC=[NH+]1
barrier: 98 kJ/mol
reaction energy: -2 kJ/mol

reactant: OCC1C=C[NH+]=C1Cl
product: C=O.ClC1=CC=C[NH2+]1
barrier: 130 kJ/mol
reaction energy: 84 kJ/mol

reactant: OCC1C=C[NH+]=C1Cl
product: C=C1[NH+]=C(Cl)C1CO
barrier: 365 kJ/mol
reaction energy: 121 kJ/mol